Computed activation energies (electronic energies, gas phase; relative to separate molecules)

reactant: COC1([BH2:1])CCCC[C:2]1=[O:3]
product: CO[C@@]12CCCC[C@H:2]1[O:3][BH:1]2
bonds: broken B1–H4; formed B1–O3, C2–H4
barrier: 37 ± 1 kcal/mol

reactant: BC1(OC)CCC[CH2:1]C1=[O:2]
product: BC1(OC)CCC[CH:1]=C1[OH:2]
bonds: broken C1–H3; formed O2–H3
barrier: 72 ± 1 kcal/mol


reactant: C[C:4]#C[CH:3](C(=O)O)[O:2]C=[CH2:1]
product: C[C:4](=C=[CH:3]C(=O)O)[CH2:1]C=[O:2]
bonds: broken O2–C3; formed C1–C4
barrier: 29 ± 1 kcal/mol

reactant: C=[CH:1][O:2][CH:3](C#[C:4]C)C(=O)O
product: C=[C:1]=[O:2].C[CH:4]=C=[CH:3]C(=O)O
bonds: broken C1–H5, O2–C3; formed C4–H5
barrier: 51 ± 1 kcal/mol

reactant: C=CO[CH:1](C#CC)C(O)=[O:2]
product: C=CO[C:1](C#CC)=C(O)[OH:2]
bonds: broken C1–H3; formed O2–H3
barrier: 73 ± 1 kcal/mol


reactant: C[C:3](P1CC1)=[S:4].C[CH:2](N=S)N=[CH2:1]
product: C/[C:2](N=S)=N/[CH2:1][S:4][CH:3](C)P1CC1
bonds: broken C2–H5; formed C1–S4, H5–C3
barrier: 18 ± 2 kcal/mol

reactant: C1CP1C([CH3:3])=[S:4].CC(N=S)[N:2]=[CH2:1]
product: CC(N=S)[NH:2][CH2:1][S:4]C(P1CC1)=[CH2:3]
bonds: broken C3–H5; formed C1–S4, N2–H5
barrier: 20 ± 2 kcal/mol

reactant: C[C:3](P1CC1)=[S:4].C[CH:2](N=S)N=[CH2:1]
product: C/[C:2](N=S)=N\[CH2:1][S:4][CH:3](C)P1CC1
bonds: broken C2–H5; formed C1–S4, H5–C3
barrier: 24 ± 2 kcal/mol